Computed reactions, easiest found (electronic energies, gas phase; reactants and products apart; from a machine-learned potential)

product, barrier, reaction energy (eV)

C=C=C(CO)N(N)CC
C=C[C-](CO)[N+](=N)CC	1.26 ± 0.03	-0.40 ± 0.03
C=O.CC#CN(N)CC	2.00 ± 0.03	0.96 ± 0.03
CC#CCO.CCN=N	2.23 ± 0.03	0.58 ± 0.03
CCN(N)C1=C(C)OC1	3.14 ± 0.03	-0.06 ± 0.03

C=C(F)N(N)C(O)N=O
N/N=C(\F)CO/N=C\O	1.05 ± 0.03	-1.17 ± 0.03
C/C(F)=N/N.O=CN=O	1.30 ± 0.03	0.13 ± 0.09
C=C(F)N(N)C=O.N=O	1.88 ± 0.09	0.28 ± 0.03
C/C(F)=N\N.O=CN=O	1.90 ± 0.03	0.31 ± 0.09
C=C(F)NN.O=CN=O	2.20 ± 0.03	0.79 ± 0.09

CCOC(F)(C=N)SC
C=S.CCO/C(F)=C/N	1.80 ± 0.03	1.38 ± 0.03
CC=O.CS/C(F)=C/N	2.53 ± 0.03	0.47 ± 0.03
C=C.CSC(O)(F)C=N	2.95 ± 0.03	0.67 ± 0.03
CCOC(F)=C=N.CS	3.42 ± 0.03	1.95 ± 0.03
CCO.CSC(F)=C=N	3.64 ± 0.03	1.60 ± 0.03
CCOC(F)SC.[C-]#[NH+]	3.64 ± 0.03	1.10 ± 0.03

C/N=C(/C)BO.CC1=C2OP12
C/N=C(/C)B=O.CC1=[PH]2OC12	0.10 ± 0.05	-2.73 ± 0.04

C[C@@]1(F)COCC2=C[C@@H]21
C=C1C[C@@H]1[C@](C)(F)C=O	1.85 ± 0.03	-0.81 ± 0.03
CC1=COCC2=CC12.F	2.75 ± 0.03	0.65 ± 0.03

C/N=N\C1=C(C)N(CO)CC1
C=C1/C(=N\NC)CCN1CO	1.59 ± 0.04	-0.41 ± 0.03
C/N=N\C1CCN=C1C.C=O	2.08 ± 0.03	0.61 ± 0.03

COC(=O)C1COC1=O
C=CC(=O)OC.O=C=O	1.71 ± 0.02	-0.70 ± 0.02
C=O.COC(=O)C=C=O	2.43 ± 0.02	1.28 ± 0.02
COC(=O)OCC=C=O	2.59 ± 0.02	0.41 ± 0.02
COC(=O)C(=C=O)CO	3.47 ± 0.02	0.35 ± 0.02
O=C1COC(=O)C1CO	3.50 ± 0.02	-0.19 ± 0.02
COC(=O)CC=O.[C-]#[O+]	3.58 ± 0.02	0.24 ± 0.02

COC(C)(Br)OCS
Br.C=S.COC(C)=O	0.80 ± 0.03	0.55 ± 0.03
Br.C=C(OC)OCS	1.04 ± 0.02	1.07 ± 0.03
C=S.COC(C)(O)Br	2.07 ± 0.02	0.73 ± 0.02
C=C(Br)OC.OCS	3.11 ± 0.02	1.14 ± 0.02
C=C(Br)OCS.CO	3.23 ± 0.02	1.31 ± 0.02